Calculated relative energies of isomers, kcal/mol (gas phase, no zero-point energy; best shapes found)

| isomer | energy |
|---|---|
| CC(=O)CBCc1ccc(F)cc1 | 0 |
| C=C(O)CBCc1ccc(F)cc1 | 14 ± 1 |
| CC(=O)[C@H]1BCC2=CCC(F)=C[C@@H]21 | 17 ± 1 |
| CC1=CBCC2=CC=C(F)CC2O1 | 23 ± 1 |

---

| isomer | energy |
|---|---|
| C=C1N[C@H]2C=N[C@]1(S)S2 | 0 |
| S[C@@]12N=C[C@@H](S1)N1C[C@@H]12 | 19 ± 1 |
| C=C1N[C@H]2C=[NH+][C@]1([S-])S2 | 21 ± 1 |
| CC1=[NH+][C@H]2C=N[C@]1([S-])S2 | 24 ± 1 |
| C=C([NH-])C1(S)N=CC=[S+]1 | 34 ± 2 |